Computed reactions, easiest found (gas phase, electronic energies; reactants and products apart; from a machine-learned potential, ±0.5 kcal/mol)

**C=CN(OC)C(C)SC**

| product | barrier (kcal/mol) | reaction energy (kcal/mol) | kind |
|---|---|---|---|
| C/C=N/OC.C=CSC | 50 | +8 |  |
| C/C=N\OC.C=CSC | 51 | +8 |  |

**OC1NC=CO1**

| product | barrier (kcal/mol) | reaction energy (kcal/mol) | kind |
|---|---|---|---|
| O=CN/C=C\O | 24 | -15 |  |
| O.c1cocn1 | 43 | -6 | loss of water |
| N=CCOC=O | 49 | -7 |  |
| O=CC/N=C\O | 69 | -3 |  |

**B1CCO1.N=C(O)S**

| product | barrier (kcal/mol) | reaction energy (kcal/mol) | kind |
|---|---|---|---|
| O=C(S)N[BH-]1CC[OH+]1 | 16 | -31 | addition |